Calculated reactions, lowest barriers found (gas phase, electronic energies; products apart, ions in contact; closed-shell steps only)

C=C(C=O)N(/C=C/C)CN
→ CC1C=[N+](CN)/C(=C\[O-])C1: barrier 38 ± 1 kcal/mol, energy change -5 ± 1 kcal/mol  (ring closure (ring of 5))
→ C/C=C/N=C(\C)C=O.C=N: barrier 46 ± 1 kcal/mol, energy change +13 ± 1 kcal/mol
→ C=C(C=O)/N=C/CC.C=N: barrier 47 ± 1 kcal/mol, energy change +16 ± 1 kcal/mol
→ C/C=C/N=C(/C)C=O.C=N: barrier 48 ± 1 kcal/mol, energy change +18 ± 1 kcal/mol
→ C=C=COC(C)/C=N\CN: barrier 70 ± 1 kcal/mol, energy change +29 ± 1 kcal/mol  ([3,3] sigmatropic shift)
→ C=C[C@@H]1N(CN)[C@@]1(C)C=O: barrier 72 ± 1 kcal/mol, energy change +10 ± 1 kcal/mol
→ C#CC=O.CC/C=N\CN: barrier 78 ± 1 kcal/mol, energy change +41 ± 1 kcal/mol

C/C=C1\BCCOO1
→ CC1OCCBC1=O: barrier 22 ± 2 kcal/mol, energy change -55 ± 1 kcal/mol  ([1,3] shift of a group)

N#C[CH-]C(F)(F)F
→ F.N#C[C-]=C(F)F: barrier 30 ± 1 kcal/mol, energy change +9 ± 1 kcal/mol  (loss of hydrogen fluoride)
→ [NH-]C#CC(F)(F)F: barrier 95 ± 1 kcal/mol, energy change +30 ± 1 kcal/mol

CC(=O)SC(O)C(=N)N
→ CC(O)=S.N=C(N)C=O: barrier 19 ± 1 kcal/mol, energy change +18 ± 1 kcal/mol
→ CC(=O)S.N=C(N)C=O: barrier 63 ± 1 kcal/mol, energy change +16 ± 1 kcal/mol
→ C=C(O)SC(O)C(=N)N: barrier 70 ± 1 kcal/mol, energy change +21 ± 1 kcal/mol  ([1,3] hydrogen shift)
→ CC(=S)ON/C(N)=C/O: barrier 75 ± 1 kcal/mol, energy change +59 ± 1 kcal/mol  ([3,3] sigmatropic shift)

COC(=N)C#CC(C)C
→ CNC(=O)C#CC(C)C: barrier 58 ± 1 kcal/mol, energy change -16 ± 1 kcal/mol  ([1,3] shift of a group)
→ C=O.CC(C)C=C=C=N: barrier 63 ± 1 kcal/mol, energy change +32 ± 1 kcal/mol  (loss of formaldehyde)
→ COC(N)=C=C=C(C)C: barrier 75 ± 1 kcal/mol, energy change +15 ± 1 kcal/mol  ([1,5] hydrogen shift)
→ COC1=NC/1=C/C(C)C: barrier 91 ± 1 kcal/mol, energy change +24 ± 1 kcal/mol
→ COC(=N)/C=C1/CC1C: barrier 100 ± 1 kcal/mol, energy change +3 ± 1 kcal/mol
→ C#CC(C)C.COC#N: barrier 105 ± 1 kcal/mol, energy change +29 ± 1 kcal/mol

CC(C(N)=S)C(=S)Cl
→ CC(C(=N)S)C(=S)Cl: barrier 40 ± 1 kcal/mol, energy change +12 ± 1 kcal/mol  ([1,3] hydrogen shift)
→ C/C=C(/S)Cl.N=C=S: barrier 43 ± 1 kcal/mol, energy change +21 ± 1 kcal/mol
→ CC1=C(Cl)SC1(N)S: barrier 47 ± 1 kcal/mol, energy change +17 ± 1 kcal/mol
→ C/C(C(=S)Cl)=C(/N)S: barrier 48 ± 1 kcal/mol, energy change +5 ± 1 kcal/mol  ([1,3] hydrogen shift)
→ C[C@@H]1C(=N)S[C@@]1(S)Cl: barrier 50 ± 1 kcal/mol, energy change +11 ± 1 kcal/mol
→ CC1C(=S)NC1=S.Cl: barrier 51 ± 1 kcal/mol, energy change +12 ± 1 kcal/mol  (loss of hydrogen chloride)
→ C[C@@H]1C(=S)N[C@@]1(S)Cl: barrier 53 ± 1 kcal/mol, energy change +10 ± 1 kcal/mol